Easiest reactions found, calculated (gas phase, no zero-point energy; products apart; closed-shell steps only)

Reactant: O=CNCF
Product: O/C=N/CF
Barrier: 47.6 ± 0.4 kcal/mol
Reaction energy: +10.6 ± 0.3 kcal/mol

Reactant: O=CNCF
Product: C=NC=O.F
Barrier: 58.3 ± 0.4 kcal/mol
Reaction energy: +25.4 ± 0.3 kcal/mol

Reactant: O=CNCF
Product: N=COCF
Barrier: 74.7 ± 0.4 kcal/mol
Reaction energy: +15.5 ± 0.3 kcal/mol

Reactant: O=CNCF
Product: O[C@H]1N[C@H]1F
Barrier: 83.1 ± 0.4 kcal/mol
Reaction energy: +34.0 ± 0.3 kcal/mol

Reactant: O=CNCF
Product: NCF.[C-]#[O+]
Barrier: 84.6 ± 0.4 kcal/mol
Reaction energy: +9.6 ± 0.4 kcal/mol

Reactant: O=CNCF
Product: O=C=NCF.[H][H]
Barrier: 88.9 ± 0.3 kcal/mol
Reaction energy: +27.9 ± 0.3 kcal/mol

Reactant: C#CC[CH+][C@H]1C[C@H]1C
Product: C[C@H]1[CH+][C@@]23C[C@H]2[C@H]3C1
Barrier: 34.4 ± 0.3 kcal/mol
Reaction energy: -22.9 ± 0.3 kcal/mol

Reactant: C[C@]1(F)O[C@@H]2C[C@H]1C2
Product: C=C1O[C@@H]2C[C@H]1C2.F
Barrier: 52.7 ± 0.6 kcal/mol
Reaction energy: +21.5 ± 0.6 kcal/mol

Reactant: C[C@]1(F)O[C@@H]2C[C@H]1C2
Product: C[C@H]1C=C[C@@](C)(F)O1
Barrier: 67.5 ± 2.1 kcal/mol
Reaction energy: -15.7 ± 0.6 kcal/mol

Reactant: C[C@]1(F)O[C@@H]2C[C@H]1C2
Product: C[C@@H]1C[C]O[C@]1(C)F
Barrier: 69.4 ± 0.6 kcal/mol
Reaction energy: +26.8 ± 0.6 kcal/mol

Reactant: C[C@]1(F)O[C@@H]2C[C@H]1C2
Product: C=C(F)[C@@H]1C[C@H](O)C1
Barrier: 70.6 ± 0.6 kcal/mol
Reaction energy: +9.4 ± 0.6 kcal/mol

Reactant: C[C@]1(F)O[C@@H]2C[C@H]1C2
Product: C[C@@](O)(F)[C@H]1C=CC1
Barrier: 76.0 ± 0.6 kcal/mol
Reaction energy: +4.7 ± 0.6 kcal/mol

Reactant: C[C@]1(F)O[C@@H]2C[C@H]1C2
Product: C[C@@](O)(F)[C@@H]1C=CC1
Barrier: 77.8 ± 0.6 kcal/mol
Reaction energy: +2.9 ± 0.6 kcal/mol

Reactant: C/C=C(CBr)/C(O)=C\F
Product: Br.C=CC(=C)/C(O)=C\F
Barrier: 41.9 ± 0.6 kcal/mol
Reaction energy: +21.0 ± 0.7 kcal/mol

Reactant: C/C=C(CBr)/C(O)=C\F
Product: C[C@H]1C(CBr)=C(O)[C@H]1F
Barrier: 42.4 ± 0.6 kcal/mol
Reaction energy: -1.7 ± 0.6 kcal/mol

Reactant: C/C=C(CBr)/C(O)=C\F
Product: C/C=C(\CBr)C(=O)CF
Barrier: 53.2 ± 0.6 kcal/mol
Reaction energy: -12.9 ± 0.6 kcal/mol

Reactant: C[C@H]1C[C@@H](O)[C@@H]1F
Product: CC1=CC(O)C1.F
Barrier: 69.5 ± 0.5 kcal/mol
Reaction energy: +17.4 ± 0.5 kcal/mol

Reactant: C[C@H]1C[C@@H](O)[C@@H]1F
Product: C=CC.O/C=C\F
Barrier: 74.0 ± 2.1 kcal/mol
Reaction energy: +25.4 ± 0.5 kcal/mol

Reactant: C[C@H]1C[C@@H](O)[C@@H]1F
Product: C[C@H]1C=C[C@@H]1F.O
Barrier: 78.9 ± 0.5 kcal/mol
Reaction energy: +20.1 ± 0.5 kcal/mol

Reactant: C[C@H]1C[C@@H](O)[C@@H]1F
Product: CC(C)C(F)C=O
Barrier: 79.0 ± 0.5 kcal/mol
Reaction energy: -9.4 ± 0.5 kcal/mol

Reactant: C[C@H]1C[C@@H](O)[C@@H]1F
Product: CC1CC=C1F.O
Barrier: 81.8 ± 0.5 kcal/mol
Reaction energy: +18.4 ± 0.5 kcal/mol

Reactant: C[C@H]1C[C@@H](O)[C@@H]1F
Product: CC(CF)CC=O
Barrier: 81.8 ± 0.5 kcal/mol
Reaction energy: -9.9 ± 0.5 kcal/mol

Reactant: CC1=C[SiH2]NC1(C)C
Product: CC1=C[SiH-][NH2+]C1(C)C
Barrier: 71.4 ± 0.6 kcal/mol
Reaction energy: +33.9 ± 0.6 kcal/mol

Reactant: CC1=C[SiH2]NC1(C)C
Product: C=C(C)/C(C)=C\[SiH2]N
Barrier: 72.4 ± 0.6 kcal/mol
Reaction energy: +12.7 ± 0.6 kcal/mol

Reactant: CC1=C[SiH2]NC1(C)C
Product: C.Cc1c[siH][nH]c1C
Barrier: 76.0 ± 0.6 kcal/mol
Reaction energy: +26.7 ± 0.6 kcal/mol

Reactant: CC1=C[SiH2]NC1(C)C
Product: C.CC1=C[SiH2]N=C1C
Barrier: 98.1 ± 0.6 kcal/mol
Reaction energy: +17.4 ± 0.6 kcal/mol

Reactant: CC1=C[SiH2]NC1(C)C
Product: C/C=C/[SiH2]N=C(C)C
Barrier: 102.2 ± 0.6 kcal/mol
Reaction energy: +17.0 ± 0.6 kcal/mol

Reactant: CC1=C[SiH2]NC1(C)C
Product: CC1=C[SiH2]NC(C)C1
Barrier: 118.3 ± 0.6 kcal/mol
Reaction energy: +1.0 ± 0.6 kcal/mol

Reactant: CC(=O)C(F)SNO
Product: C[C@]1(O)ONS[C@@H]1F
Barrier: 42.7 ± 0.6 kcal/mol
Reaction energy: -6.2 ± 0.6 kcal/mol

Reactant: CC(=O)C(F)SNO
Product: CC(=O)C(F)S.N=O
Barrier: 61.1 ± 2.1 kcal/mol
Reaction energy: +25.1 ± 2.1 kcal/mol

Reactant: CC(=O)C(F)SNO
Product: C/C(O)=C(\F)SNO
Barrier: 67.3 ± 0.6 kcal/mol
Reaction energy: +8.7 ± 0.6 kcal/mol

Reactant: CC(=O)C(F)SNO
Product: C=C(O)C(F)SNO
Barrier: 76.0 ± 0.6 kcal/mol
Reaction energy: +12.5 ± 0.6 kcal/mol

Reactant: CCCC(C)(C)C(N)=O
Product: CCCC(C)(C)C(=N)O
Barrier: 44.2 ± 0.6 kcal/mol
Reaction energy: +10.6 ± 0.6 kcal/mol

Reactant: CCCC(C)(C)C(N)=O
Product: CC1(C)CCCC1(N)O
Barrier: 81.7 ± 0.6 kcal/mol
Reaction energy: +13.2 ± 0.6 kcal/mol

Reactant: CCCC(C)(C)C(N)=O
Product: CCCC(C)C.N=C=O
Barrier: 87.2 ± 0.6 kcal/mol
Reaction energy: +16.9 ± 0.6 kcal/mol

Reactant: CCCC(C)(C)C(N)=O
Product: CC1(C)CCC1.NC=O
Barrier: 101.2 ± 2.1 kcal/mol
Reaction energy: +31.7 ± 0.6 kcal/mol